Reactions found by calculation (gas phase, no zero-point energy; reactants and products apart; closed-shell steps only; machine-learned potential)

COCC1([C:1](C)([OH:2])[OH:3])CN1>>COCC1([C:1](C)=[O:3])CN1.[OH2:2]
broken C1-O2, O3-H4; formed O2-H4
Ea = 2.03 ± 0.03 eV; energy change 0.42 ± 0.03 eV

COCC1([C:1](O)([CH3:2])[OH:3])CN1>>COCC1([C:1](O)=[CH2:2])CN1.[OH2:3]
broken C1-O3, C2-H4; formed O3-H4
Ea = 3.29 ± 0.03 eV; energy change 0.85 ± 0.03 eV

CO[CH2:1][C:2]1(C(C)(O)O)C[NH:3]1>>CO/[CH:1]=[C:2](\C[NH2:3])C(C)(O)O
broken C1-H4, C2-N3; formed N3-H4
Ea = 3.30 ± 0.03 eV; energy change -0.40 ± 0.03 eV

COC[C:1]1([C:2](C)(O)O)[CH2:3][NH:4]1>>COC[C:1]([CH2:3][C:2](C)(O)O)=[NH:4]
broken C1-C2, C3-N4; formed C2-C3
Ea = 3.57 ± 0.09 eV; energy change -0.79 ± 0.03 eV

COCC1([C:1](O)([CH3:2])[OH:3])CN1>>COCC1([C:1](O)=[O:3])CN1.[CH4:2]
broken C1-C2, O3-H4; formed C2-H4
Ea = 3.58 ± 0.03 eV; energy change 0.04 ± 0.03 eV

COC[C:1]1([C:2](C)(O)[OH:3])CN1>>COC[CH:1]1CN1.C[C:2](O)=[O:3]
broken C1-C2, O3-H4; formed C1-H4
Ea = 3.66 ± 0.03 eV; energy change 0.23 ± 0.03 eV

* * *

C1PN[CH:2]([CH3:1])[O:3]1>>C(PN[CH:2]=[CH2:1])[OH:3]
broken C1-H4, C2-O3; formed O3-H4
Ea = 2.57 ± 0.02 eV; energy change 0.62 ± 0.02 eV

C[CH:1]1N[PH:2]C[O:3]1>>C/[CH:1]=[NH+]/[P-:2]C[OH:3]
broken C1-O3, P2-H4; formed O3-H4
Ea = 2.72 ± 0.02 eV; energy change 1.24 ± 0.02 eV

C[CH:1]1[NH:2]PC[O:3]1>>C/[CH:1]=[N:2]/PC[OH:3]
broken C1-O3, N2-H4; formed O3-H4
Ea = 2.77 ± 0.02 eV; energy change 0.49 ± 0.02 eV

CC1N[PH:1][CH2:2][O:3]1>>CC(N[P:1]=[CH2:2])[OH:3]
broken P1-H4, C2-O3; formed O3-H4
Ea = 2.91 ± 0.02 eV; energy change 0.14 ± 0.02 eV

C1O[CH:2]([CH3:1])[NH:3]P1>>C(O[CH:2]=[CH2:1])P[NH2:3]
broken C1-H4, C2-N3; formed N3-H4
Ea = 3.49 ± 0.02 eV; energy change 0.77 ± 0.02 eV

CC1OC[PH:2][NH:1]1>>CC1OC[P:2]=[N:1]1.[H:3][H:4]
broken N1-H3, P2-H4; formed H3-H4
Ea = 3.78 ± 0.02 eV; energy change 1.43 ± 0.02 eV

* * *

C=N[CH:2]1[CH2:3]C=[N:4]1.FCC[BH2:1]>>C=N/[CH:2]=[N+:4](/C=[CH2:3])[BH2-:1]CCF
broken C2-C3; formed B1-N4
Ea = 1.20 ± 0.03 eV; energy change -1.47 ± 0.03 eV

* * *

C1[C@@H]2O[C:4](=[CH2:3])[C@H]12.C=C/[CH:1]=C1\C[NH:2]1>>C=C[C@H:1](C1=[N:2]C1)[C@:4]1([CH3:3])O[C@H]2C[C@H]21
broken N2-H5; formed C1-C4, H5-C3
Ea = 1.24 ± 0.04 eV; energy change -1.17 ± 0.04 eV

C(/C=[C:2]1\CN1)=[CH2:1].C=C1O[C@H]2C[C@@H:3]12>>C=C1O[C@H]2C[C@@:3]12[CH2:1]/C=C\[C@H:2]1CN1
broken C3-H4; formed C1-C3, C2-H4
Ea = 2.25 ± 0.04 eV; energy change -1.32 ± 0.04 eV